Computed reactions, easiest found (gas phase, electronic energies; reactants and products apart; closed-shell steps only; machine-learned potential)

{"reactant": "C=CO.CS(=O)(=O)OCc1ccc(N)cc1", "reactions_kj_mol": [{"product": "CS(=O)(O)(CC=O)OCc1ccc(N)cc1", "barrier": 191, "reaction_energy": 173, "error": 5, "type": "addition"}]}

---

{"reactant": "CC(=O)COS(C)(=O)=O.O", "reactions_kj_mol": [{"product": "CC(O)(O)COS(C)(=O)=O", "barrier": 142, "reaction_energy": -42, "error": 3, "type": "addition"}, {"product": "CC(=O)COS(C)(=O)(O)O", "barrier": 192, "reaction_energy": 164, "error": 3, "type": "addition"}]}

---

{"reactant": "CS(=O)(=O)OCCCl.O", "reactions_kj_mol": [{"product": "CS(=O)(O)(O)OCCCl", "barrier": 184, "reaction_energy": 156, "error": 3, "type": "addition"}, {"product": "C.O=S(=O)(O)OCCCl", "barrier": 424, "reaction_energy": -3, "error": 3}]}

---

{"reactant": "C#CNCC(=O)O", "reactions_kj_mol": [{"product": "C=C1NCC(=O)O1", "barrier": 148, "reaction_energy": -122, "error": 2}, {"product": "C=C=NCC(=O)O", "barrier": 234, "reaction_energy": -57, "error": 2}, {"product": "C=C(O)OC=C=N", "barrier": 240, "reaction_energy": 89, "error": 2, "type": "[3,3] sigmatropic shift"}, {"product": "C#CN1CC1(O)O", "barrier": 243, "reaction_energy": 155, "error": 2}, {"product": "OC1(O)C=C=NC1", "barrier": 279, "reaction_energy": 203, "error": 9}, {"product": "C#CNC=C(O)O", "barrier": 311, "reaction_energy": 105, "error": 2, "type": "[1,3] hydrogen shift"}, {"product": "N=C=CC1(O)CO1", "barrier": 319, "reaction_energy": 82, "error": 2}]}

---

{"reactant": "O=C(O)CNBr", "reactions_kj_mol": [{"product": "Br.N=CC(=O)O", "barrier": 240, "reaction_energy": -18, "error": 2, "type": "loss of hydrogen bromide"}, {"product": "Br.C=NC(=O)O", "barrier": 242, "reaction_energy": -7, "error": 2, "type": "loss of hydrogen bromide"}, {"product": "OC1(O)CN1Br", "barrier": 257, "reaction_energy": 151, "error": 2}, {"product": "C=NBr.O.[C-]#[O+]", "barrier": 279, "reaction_energy": 130, "error": 2}, {"product": "OC(O)=CNBr", "barrier": 311, "reaction_energy": 82, "error": 2, "type": "[1,3] hydrogen shift"}, {"product": "CNBr.O=C=O", "barrier": 336, "reaction_energy": -20, "error": 2, "type": "loss of carbon dioxide"}, {"product": "O.O=C=CNBr", "barrier": 341, "reaction_energy": 173, "error": 2, "type": "loss of water"}]}

---

{"reactant": "O=C(O)CNC(=O)O", "reactions_kj_mol": [{"product": "O=C1CNC(O)(O)O1", "barrier": 174, "reaction_energy": 80, "error": 2}, {"product": "NCC(=O)O.O=C=O", "barrier": 190, "reaction_energy": 16, "error": 2, "type": "loss of carbon dioxide"}, {"product": "O=C(O)NC=C(O)O", "barrier": 205, "reaction_energy": 87, "error": 2}, {"product": "OC1=NCC(O)(O)O1", "barrier": 217, "reaction_energy": 116, "error": 2}, {"product": "O=C(O)CN=C(O)O", "barrier": 224, "reaction_energy": 80, "error": 2, "type": "[1,3] hydrogen shift"}, {"product": "O=C1NCC(O)(O)O1", "barrier": 225, "reaction_energy": 53, "error": 2}, {"product": "OC1=CNC(O)(O)O1", "barrier": 241, "reaction_energy": 193, "error": 2}, {"product": "O.O=C=NCC(=O)O", "barrier": 250, "reaction_energy": 100, "error": 2, "type": "loss of water"}, {"product": "O=C(O)N1CC1(O)O", "barrier": 255, "reaction_energy": 181, "error": 2}, {"product": "C=NC(=O)O.O[C]O", "barrier": 317, "reaction_energy": 338, "error": 2}, {"product": "CNC(=O)O.O=C=O", "barrier": 328, "reaction_energy": -19, "error": 2, "type": "loss of carbon dioxide"}, {"product": "O.O=C=CNC(=O)O", "barrier": 334, "reaction_energy": 187, "error": 2, "type": "loss of water"}, {"product": "N=C(O)OCC(=O)O", "barrier": 364, "reaction_energy": 103, "error": 2, "type": "[1,3] shift of a group"}]}